Computed activation energies (gas phase, electronic energies; closed-shell steps only; ±0.6 kcal/mol)

Reactions of N#CCC(F)C(=O)O

| product | barrier (kcal/mol) |
|---|---|
| N=C1CC(F)C(=O)O1 | 61.9 |
| F.N#C/C=C/C(=O)O | 62.8 |
| N#CCC(F)=C(O)O | 76.7 |
| N#CCCF.O=C=O | 78.5 |
| N#CCC(F)=C=O.O | 83.3 |
| N=C=CC(F)C(=O)O | 91.7 |
| N#CCC(O)C(=O)F | 92.2 |